Calculated reactions, lowest barriers found (electronic energies, gas phase; reactants and products apart; closed-shell steps only; machine-learned potential)

reaction, barrier, reaction energy (eV)
C#N.O=C=CS>>N=CC1SC1=O  1.20 ± 0.02  -0.51 ± 0.02
C#N.O=C=CS>>N=CC(=O)C=S  1.25 ± 0.02  -0.30 ± 0.02
C#N.O=C=CS>>O=C1N=CC1S  1.59 ± 0.02  -0.35 ± 0.02
C#N.O=C=CS>>N=COC#CS  1.93 ± 0.02  +1.00 ± 0.02
CC(=O)OC=C=O.Nc1ccccc1>>CC(=O)O[C@H]1C(=O)[C@H]2C=C[C@@H]1C=C2N  1.57 ± 0.10  -0.59 ± 0.04
CC(=O)OC=C=O.Nc1ccccc1>>CC(=O)O[C@H]1C(=O)[C@@]2(N)C=C[C@@H]1C=C2  1.85 ± 0.04  -0.45 ± 0.04
BrC#CC1CN1.O=C(O)C12[CH-][S+]1O2>>O=C(O)C12O[S+]1C2/C(Br)=[C-]\C1CN1  1.24 ± 0.10  +1.03 ± 0.10
CC(C)C(C)CC=N>>CC(C)C(C)/C=C\N  3.13 ± 0.02  +0.01 ± 0.02
CC(C)C(C)CC=N>>C[C@H]1C[C@@H](N)C[C@H]1C  4.15 ± 0.09  -0.43 ± 0.02
CC(C)C(C)CC=N>>C#N.CC(C)C(C)C  4.36 ± 0.03  +0.34 ± 0.02
CS(=O)C=C=O.NO>>CS(=O)/C=C(/O)ON  1.23 ± 0.02  -0.61 ± 0.02
C=C(C)C=C=O.CN=[N+]=[N-]>>C=C(C)C1N=NN(C)C1=O  0.91 ± 0.03  -1.80 ± 0.03
C=C(C)C=C=O.CN=[N+]=[N-]>>CN1N=NCC1(C)C=C=O  0.97 ± 0.03  -1.06 ± 0.03
C=C(C)C=C=O.CN=[N+]=[N-]>>CN1CC(C)(C=C=O)N=N1  0.98 ± 0.03  -1.07 ± 0.03